Isomers by computed energy, kcal/mol (electronic energies, gas phase; best shapes found; machine-learned potential, ±0.7 kcal/mol)

isomer,energy
COC(SC)C(=O)C(C)=O,0.0
CO/C(SC)=C(/O)C(C)=O,2.3
CSC1OCO/C1=C(/C)O,2.6
CS[C@@H]1OC[C@@]12O[C@]2(C)O,26.9